Substituent effects on [R]C1=CCC1 with chloride, computed (electronic energies, gas phase; relative to the pair in contact; closed-shell steps only; lowest routes found; ±2 kJ/mol)

R = dimethylphosphino: CP(C)C1=CCC1.[Cl-] → CP(C)/[C-]=C/CCCl

barrier relative to R = H, reaction energy (kJ/mol)
trifluoromethoxy: -53, 117
trifluoromethyl: -51, 126
carboxy: -49, 120
methoxycarbonyl: -44, 127
vinyl: -24, 163
difluoromethyl: -22, 158
dimethylphosphino: -18, 167
chloromethyl: -5, 181
4-fluorophenyl: 0, 179
H: 0, 199
4-aminophenyl: 8, 189
methoxy: 8, 189
(R = H: 227 kJ/mol)